Easiest reactions found, calculated (gas phase, electronic energies; products apart; closed-shell steps only; machine-learned potential)

Reactions of BN(C#N)C(OC)PS
1. COC1PSBN1C#N.[H][H]; barrier 27.4 ± 0.7 kcal/mol, energy change -9.7 ± 0.6 kcal/mol  (loss of hydrogen)
2. BN=C=N.CO/C=P/S; barrier 42.2 ± 0.6 kcal/mol, energy change 20.5 ± 0.6 kcal/mol
3. BN1C(=N)SPC1OC; barrier 49.9 ± 0.7 kcal/mol, energy change -14.1 ± 0.6 kcal/mol
4. BNC#N.CO/C=P/S; barrier 57.0 ± 0.7 kcal/mol, energy change 12.8 ± 0.6 kcal/mol


Reactions of CC1=NN[C@@H](C)[C@@H]1C
1. C[C-]1[NH+]=N[C@H](C)[C@H]1C; barrier 56.7 ± 0.6 kcal/mol, energy change 26.2 ± 0.6 kcal/mol  (hydrogen shift)
2. CC1=C(C)C(C)[NH2+][N-]1; barrier 58.1 ± 0.6 kcal/mol, energy change 39.7 ± 0.6 kcal/mol  (hydrogen shift)
3. CC1=[NH+][N-][C@@H](C)[C@@H]1C; barrier 67.0 ± 0.6 kcal/mol, energy change 26.1 ± 0.6 kcal/mol  ([1,2] hydrogen shift)
4. C=C1NN[C@@H](C)[C@@H]1C; barrier 75.8 ± 0.6 kcal/mol, energy change 13.6 ± 0.6 kcal/mol  ([1,3] hydrogen shift)
5. C.CC1=NN=CC1C; barrier 85.0 ± 2.1 kcal/mol, energy change 16.8 ± 0.6 kcal/mol  (loss of methane)
6. C.CC1=CC(C)N=N1; barrier 86.0 ± 0.6 kcal/mol, energy change 20.4 ± 0.6 kcal/mol  (loss of methane)